Loss of ethane, calculated barrier (gas phase, no zero-point energy; closed-shell steps only; from a machine-learned potential)

(barrier; kcal/mol)
C=C(C=O)CC(C)C(=N)CC>>C=C(C=O)CC(C)C#N.CC  99.5 ± 0.8
CC[SiH](O)OC1CSC1>>CC.O=[SiH]OC1CSC1  64.9 ± 0.6
CC/C(O)=C(\C)C#N>>CC.CC(=C=O)C#N  94.8 ± 0.6
C#CC(O)(CC)SN>>C#CC(=O)SN.CC  90.5 ± 0.6
CC[C@@]1(O)C(N)=CN[C@@H]1[SiH3]>>CC.NC1=CNC([SiH3])C1=O  82.3 ± 2.1